Calculated reactions, lowest barriers found (gas phase, no zero-point energy; products apart; closed-shell steps only)

**C[C@@H]1C=N[C@@H](C)P1CO**

| product | reaction energy (kcal/mol) | barrier (kcal/mol) |
|---|---|---|
| C[C@@H]1N[C@@H]2OCP1[C@@H]2C | -5.3 ± 0.6 | 47.9 ± 0.6 |
| C=P1(O)C(C)C=NC1C | 0.6 ± 0.6 | 68.4 ± 0.6 |
| C.Cc1nccp1CO | 12.5 ± 0.6 | 78.5 ± 0.6 |
| C.Cc1cncp1CO | 15.4 ± 0.6 | 81.6 ± 0.8 |

**CCN(N)C(=S)C=S**

| product | reaction energy (kcal/mol) | barrier (kcal/mol) |
|---|---|---|
| CCN(N)C(S)=C=S | 23.3 ± 0.6 | 55.4 ± 2.1 |
| CC/N=C(\C=S)SN | -2.2 ± 0.6 | 67.3 ± 0.6 |
| C/C=[N+](N)\C(S)=C/[S-] | 22.9 ± 0.6 | 72.4 ± 0.6 |

**C=C/C(C[SiH3])=C(/C)S**

| product | reaction energy (kcal/mol) | barrier (kcal/mol) |
|---|---|---|
| C/C=C(/C[SiH3])C(C)=S | -0.8 ± 0.6 | 26.1 ± 0.6 |
| C/C=C(\C[SiH3])C(C)=S | -5.8 ± 0.6 | 48.0 ± 0.6 |
| C/C=C(\C[SiH2-])C(C)=[SH+] | 44.6 ± 2.1 | 51.6 ± 2.1 |
| C=C[C@@]1([C@H](C)S)C[SiH2]1 | 14.1 ± 0.6 | 55.0 ± 2.1 |
| C/C(S)=C1/CC[SiH2]C1 | -20.1 ± 0.6 | 61.9 ± 0.6 |
| C=CC(=C)C(=C)S.[SiH4] | 32.6 ± 0.6 | 63.5 ± 0.6 |

**CO[C@@]1(O)CC[C@]1(O)CO**

| product | reaction energy (kcal/mol) | barrier (kcal/mol) |
|---|---|---|
| CO.O=C(CO)CC[C]O | 53.5 ± 0.4 | 65.0 ± 0.4 |
| COC(=O)CCC(O)CO | -26.4 ± 0.4 | 68.7 ± 0.5 |
| CCC(O)(CO)C(=O)OC | -28.7 ± 0.4 | 68.9 ± 0.4 |
| COC1=CCC1(O)CO.O | 22.3 ± 0.4 | 73.3 ± 0.4 |
| CCC(O)(OC)C(=O)CO | -12.1 ± 0.4 | 77.3 ± 0.5 |

**C[C@@]12C[C@@H](ON)O[C@@H]1N2**

| product | reaction energy (kcal/mol) | barrier (kcal/mol) |
|---|---|---|
| C[C@@H]1C[C@@H](ON)OC1=N | -28.8 ± 0.6 | 60.5 ± 2.1 |
| CC1=C[C@@H](ON)O[C@@H]1N | -16.5 ± 0.6 | 62.3 ± 0.6 |
| C[C@H]1C[C@@H](ON)OC=N1 | -18.1 ± 0.6 | 64.5 ± 0.6 |
| C=C1C[C@@H](ON)O[C@@H]1N | -13.4 ± 0.6 | 67.8 ± 0.6 |
| CC1=NCOC(ON)C1 | -16.6 ± 0.6 | 69.6 ± 0.6 |
| C[C@]1(/C=C\ON)N[C@H]1O | 15.4 ± 0.6 | 75.8 ± 0.6 |

**CCC(C)(C#N)NC**

| product | reaction energy (kcal/mol) | barrier (kcal/mol) |
|---|---|---|
| C=N.CCC(C)=C=N | 43.8 ± 0.6 | 68.0 ± 0.6 |
| C=C.CNC(C)=C=N | 56.1 ± 0.6 | 72.0 ± 0.6 |
| CNC1(C)[C]NCC1 | 39.6 ± 0.6 | 91.2 ± 0.6 |